Calculated relative energies of isomers, kcal/mol (gas phase, no zero-point energy; best shapes found; ±0.6 kcal/mol)

isomer,energy
O=CCC/C(S)=C\O,0.0
CCC(=O)C(=S)CO,0.3
O=CCC/C(S)=C/O,1.3
CCC1(CO)SC1=O,2.6
O=C1CCC1(S)CO,4.1
OCC1(S)CC=C1O,19.4
O[C@@]12CC[C@]1(S)CO2,20.3

isomer,energy
C[SiH](F)C=O,0.0
C[Si@@H]1O[C@H]1F,40.0
C=[SiH]C(O)F,76.9

isomer,energy
O=C=C=C1CC=NCO1,0.0
O=C=CC(=O)CC1C=N1,7.6
O=C=C=C1C[C@@H]2N[C@@H]2O1,11.0
O=CC1CC#CC(=O)N1,17.9
OC#CC1=C[C@@H]2N[C@@H]2O1,35.2

isomer,energy
O=C=C(CF)CCl,0.0
C=C=C(F)OCCl,32.7
FCC#COCCl,42.6
C=C(F)[C]OCCl,66.9
C=[O+]/[C-]=C(\Cl)CF,82.1